Reactions found by calculation (electronic energies, gas phase; relative to separate molecules; products apart, ions in contact; closed-shell steps only; from a machine-learned potential)

reactant: C1C[C:5]([OH:4])([Br:6])S1.CC1=[C:1](F)[CH:2]1[F:3]
product: C1C[C:5](=[O:4])S1.CC1=[CH:2][C:1]1(F)[Br:6].[FH:3]
bonds: broken C2–F3, O4–H7, C5–Br6; formed C1–Br6, F3–H7
reaction energy: -16.0 ± 0.8 kcal/mol
barrier: 17.1 ± 0.8 kcal/mol

reactant: BrC1([OH:3])CCS1.C[C:1]1=[C:2](F)C1F
product: C[C@@H:1]1[C@@H](F)[C@@:2]1(F)[O:3][C@@]1(Br)CCS1
bonds: broken O3–H4; formed C1–H4, C2–O3
reaction energy: -32.7 ± 0.8 kcal/mol
barrier: 53.9 ± 0.8 kcal/mol

reactant: BrC1([OH:3])CCS1.C[C:1]1=[C:2](F)C1F
product: C[C:1]1([O:3][C@@]2(Br)CCS2)[C@@H](F)[C@@H:2]1F
bonds: broken O3–H4; formed C1–O3, C2–H4
reaction energy: -28.1 ± 0.8 kcal/mol
barrier: 54.5 ± 0.9 kcal/mol

* * *

reactant: C[C@@:1]1([Br:2])[C@@H](Cl)CC[CH2:3]1
product: C[C:1]1=[CH:3]CCC1Cl.[BrH:2]
bonds: broken C1–Br2, C3–H4; formed Br2–H4
reaction energy: 18.6 ± 0.6 kcal/mol
barrier: 45.3 ± 0.6 kcal/mol

reactant: Cl[C@H]1CCC[C@:2]1([CH3:1])[Br:3]
product: ClC1CCC[C:2]1=[CH2:1].[BrH:3]
bonds: broken C1–H4, C2–Br3; formed Br3–H4
reaction energy: 23.7 ± 0.6 kcal/mol
barrier: 46.6 ± 0.6 kcal/mol

reactant: C[C@:1]1([Br:2])CCC[C@@H:3]1Cl
product: C[C:1]1=[C:3](Cl)CCC1.[BrH:2]
bonds: broken C1–Br2, C3–H4; formed Br2–H4
reaction energy: 19.0 ± 0.6 kcal/mol
barrier: 47.7 ± 0.6 kcal/mol

* * *

reactant: CN1CC1C[N:1]1[CH2:2][CH2:3][O:4]1
product: CN1CC1C[N:1]=[CH2:2].[CH2:3]=[O:4]
bonds: broken N1–O4, C2–C3
reaction energy: -23.6 ± 0.6 kcal/mol
barrier: 35.8 ± 2.1 kcal/mol

* * *

reactant: CC(=O)[C:1]1(C(C)C)[CH2:2][C:3]1=O
product: CC(=O)[C:1](C(C)C)=[CH2:2].[O+]#[C-:3]
bonds: broken C1–C3, C2–C3
reaction energy: -17.9 ± 0.4 kcal/mol
barrier: 38.9 ± 2.1 kcal/mol

reactant: CC(C)[C:3]1([C:2](=O)[CH3:1])CC1=[O:4]
product: CC(C)[C:3]1=C([OH:4])C1.O=[C:2]=[CH2:1]
bonds: broken C1–H5, C2–C3; formed O4–H5
reaction energy: 51.0 ± 0.4 kcal/mol
barrier: 75.1 ± 0.4 kcal/mol

* * *

reactant: CCC[C:1]1([SH:2])OC[NH:3]1
product: CCC[C:1](OC[NH2:3])=[S:2]
bonds: broken C1–N3, S2–H4; formed N3–H4
reaction energy: -24.5 ± 0.6 kcal/mol
barrier: 30.4 ± 0.6 kcal/mol

reactant: CCC[C:1]1([SH:2])NC[O:3]1
product: CCC[C:1](NC[OH:3])=[S:2]
bonds: broken C1–O3, S2–H4; formed O3–H4
reaction energy: -30.7 ± 0.6 kcal/mol
barrier: 33.2 ± 0.6 kcal/mol

reactant: CCC[C:1]1(S)[NH:2][CH2:3][O:4]1
product: CCC[C:1](S)=[NH:2].[CH2:3]=[O:4]
bonds: broken C1–O4, N2–C3
reaction energy: 0.5 ± 0.6 kcal/mol
barrier: 39.4 ± 0.6 kcal/mol

reactant: CCC[C:1]1(S)[NH:2][CH2:3][O:4]1
product: CCC[C:1](S)=[O:4].[NH:2]=[CH2:3]
bonds: broken C1–N2, C3–O4
reaction energy: -7.3 ± 0.6 kcal/mol
barrier: 39.5 ± 0.6 kcal/mol

* * *

reactant: C[C:1]1([CH3:2])N=[C:3]1N1CCC1
product: C[C:1]1=N[C:3]1(N1CCC1)[CH3:2]
bonds: broken C1–C2; formed C2–C3
reaction energy: 2.6 ± 0.6 kcal/mol
barrier: 84.8 ± 0.7 kcal/mol

* * *

reactant: COC(CCC(=O)O)(CC(=O)[NH2:2])[O-:1]
product: COC(CCC(=O)O)(CC([O-])=[NH:2])[OH:1]
bonds: broken N2–H3; formed O1–H3
reaction energy: 1.8 ± 0.9 kcal/mol
barrier: 3.6 ± 0.9 kcal/mol

reactant: CO[C:1]([O-])(CCC(=O)O)[CH2:2]C(N)=O
product: CO[C:1](=O)CCC(=O)O.NC([O-])=[CH2:2]
bonds: broken C1–C2
reaction energy: 18.1 ± 0.9 kcal/mol
barrier: 21.1 ± 0.9 kcal/mol

reactant: COC(CC(N)=O)([CH2:1]CC(=O)O)[O-:2]
product: COC(CC(N)=O)([CH-:1]CC(=O)O)[OH:2]
bonds: broken C1–H3; formed O2–H3
reaction energy: 41.7 ± 0.9 kcal/mol
barrier: 53.5 ± 0.9 kcal/mol

reactant: COC(CCC(=O)O)([O-:1])[CH2:2]C(N)=O
product: COC(CCC(=O)O)([OH:1])/[CH:2]=C(/N)[O-]
bonds: broken C2–H3; formed O1–H3
reaction energy: 12.3 ± 0.9 kcal/mol
barrier: 57.2 ± 0.9 kcal/mol

reactant: COC(CC(N)=O)([CH2:1][CH2:3][C:4](=O)O)[O-:2]
product: CO[C@@]1(CC(N)=O)[CH2:1][C@@:4]([O-])(O)[CH2:3][O:2]1
bonds: broken C1–C3; formed C1–C4, O2–C3
reaction energy: 17.1 ± 0.9 kcal/mol
barrier: 83.9 ± 1.0 kcal/mol

* * *

reactant: CC(/C=[CH:2]/Cl)=[CH2:1]
product: CC1=C[CH:2](Cl)[CH2:1]1
bonds: formed C1–C2
reaction energy: 7.5 ± 0.4 kcal/mol
barrier: 40.8 ± 0.4 kcal/mol

reactant: C=C(C)/[CH:1]=[CH:2]/[Cl:3]
product: C=C(C)[C:1]#[CH:2].[ClH:3]
bonds: broken C1–H4, C2–Cl3; formed Cl3–H4
reaction energy: 31.5 ± 0.4 kcal/mol
barrier: 77.3 ± 0.4 kcal/mol

* * *

reactant: CSC1=C[O:1]/[C:2](=N/O)[CH2:3][CH2:4]1
product: CSC(C=[O:1])=[CH2:4].ON=[C:2]=[CH2:3]
bonds: broken O1–C2, C3–C4
reaction energy: 45.6 ± 0.7 kcal/mol
barrier: 75.0 ± 0.7 kcal/mol

reactant: CS[C:1]1=[CH:2]O/[C:3](=N/[OH:4])CC1
product: CS[C@@H:1]1CC[C@:3]2(N=[O:4])O[C@H:2]12
bonds: broken O4–H5; formed C1–H5, C2–C3
reaction energy: 25.0 ± 0.7 kcal/mol
barrier: 78.5 ± 0.7 kcal/mol

* * *

reactant: N[C@@H:1]1C=C(F)[C@@:2]1(Cl)C(=O)F
product: N/[CH:1]=C/C(F)=[C:2](\Cl)C(=O)F
bonds: broken C1–C2
reaction energy: -15.1 ± 0.7 kcal/mol
barrier: 18.2 ± 0.7 kcal/mol

reactant: N[C@@H:1]1C=C(F)[C@@:2]1(Cl)C(=O)F
product: N/[CH:1]=C\C(F)=[C:2](\Cl)C(=O)F
bonds: broken C1–C2
reaction energy: -16.7 ± 0.7 kcal/mol
barrier: 22.7 ± 0.7 kcal/mol

reactant: O=[C:3]([C@]1(Cl)C(F)=C[C@H:2]1[NH2:1])[F:4]
product: O=[CH:3]C1(Cl)C(F)=C[C:2]1=[NH:1].[FH:4]
bonds: broken N1–H5, C2–H6, C3–F4; formed C3–H6, F4–H5
reaction energy: 23.9 ± 0.7 kcal/mol
barrier: 65.3 ± 0.7 kcal/mol

reactant: N[C@@H]1C=[C:1](F)[C@@:2]1(Cl)C(F)=[O:3]
product: NC1C=[C:1](F)[O:3]C(F)=[C:2]1Cl
bonds: broken C1–C2; formed C1–O3
reaction energy: 0.8 ± 0.7 kcal/mol
barrier: 82.0 ± 0.7 kcal/mol

* * *

reactant: C[C@:1]12OCC[C@H:3]([CH2:2]1)[O:4]2
product: C[C:1](OCC[CH:3]=[O:4])=[CH2:2]
bonds: broken C1–O4, C2–C3
reaction energy: 1.1 ± 0.3 kcal/mol
barrier: 42.5 ± 0.4 kcal/mol

reactant: C[C@:1]12OCC[C@H:3]([CH2:2]1)[O:4]2
product: C[C:1](OCC[CH:3]=[CH2:2])=[O:4]
bonds: broken C1–C2, C3–O4
reaction energy: -17.3 ± 0.3 kcal/mol
barrier: 46.8 ± 0.3 kcal/mol

reactant: C[C@:1]12OCC[C@H]([CH2:2]1)[O:3]2
product: C[C:1]1=[CH:2]C([OH:3])CCO1
bonds: broken C1–O3, C2–H4; formed O3–H4
reaction energy: -11.9 ± 0.3 kcal/mol
barrier: 53.3 ± 0.5 kcal/mol

reactant: C1C[O:3][C@@:2]2([CH3:1])C[C@@H]1O2
product: C(C[OH:3])C1C[C:2](=[CH2:1])O1
bonds: broken C1–H4, C2–O3; formed O3–H4
reaction energy: 11.7 ± 0.3 kcal/mol
barrier: 64.9 ± 0.4 kcal/mol

reactant: C[C@@]12C[C@@H:1]([CH2:2]CO1)[O:3]2
product: CC1([OH:3])C[CH:1]=[CH:2]CO1
bonds: broken C1–O3, C2–H4; formed O3–H4
reaction energy: -13.6 ± 0.3 kcal/mol
barrier: 66.5 ± 0.3 kcal/mol

reactant: C[C@:1]12O[C@H](CC[O:3]1)[CH2:2]2
product: C[C:1]1=[CH:2]C(CC[OH:3])O1
bonds: broken C1–O3, C2–H4; formed O3–H4
reaction energy: 16.0 ± 0.3 kcal/mol
barrier: 66.5 ± 0.4 kcal/mol

* * *

reactant: CC([CH:3](N)[C:2](C(=O)F)=[CH2:1])=[S:4]
product: CC1=[C:3](N)[CH:2](C(=O)F)[CH2:1][S:4]1
bonds: broken C3–H5; formed C1–S4, C2–H5
reaction energy: -19.2 ± 0.7 kcal/mol
barrier: 46.7 ± 0.8 kcal/mol

reactant: C[C:3](C(N)C(C(F)=[O:2])=[CH2:1])=[S:4]
product: C[C@:3]12[C@@H](N)C(=C(F)[O:2]1)[CH2:1][S:4]2
bonds: formed C1–S4, O2–C3
reaction energy: 43.9 ± 0.8 kcal/mol
barrier: 49.1 ± 0.8 kcal/mol

reactant: NC(C([CH3:3])=[S:4])[C:2](C(=O)F)=[CH2:1]
product: N[C@@H]1C(=[CH2:3])[S:4][CH2:1][C@H:2]1C(=O)F
bonds: broken C3–H5; formed C1–S4, C2–H5
reaction energy: -14.2 ± 0.7 kcal/mol
barrier: 67.0 ± 0.7 kcal/mol

reactant: NC(C(=S)[CH3:3])C(C(F)=[O:2])=[CH2:1]
product: NC1C(=S)[CH2:3][CH2:1]/C1=C(/F)[OH:2]
bonds: broken C3–H4; formed C1–C3, O2–H4
reaction energy: 8.3 ± 0.7 kcal/mol
barrier: 86.8 ± 0.8 kcal/mol

reactant: C=[C:1](C(=O)F)[CH:2](C(C)=S)[NH2:3]
product: C=[CH:1]C(=O)F.CC(=S)[CH:2]=[NH:3]
bonds: broken C1–C2, N3–H4; formed C1–H4
reaction energy: 18.8 ± 0.7 kcal/mol
barrier: 109.9 ± 0.7 kcal/mol